Calculated reaction energies (gas phase, electronic energies; products apart; closed-shell steps only; from a machine-learned potential, ±2 kJ/mol)

Reactions of OC1CONCN1

| product | reaction energy (kJ/mol) |
|---|---|
| NCNOCC=O | 46 |
| N=CNC(O)CO | -180 |
| C=NOCC(N)O | 13 |
| C=NC(O)CON | 66 |
| O=C1CONCN1.[H][H] | 48 |